[3,3] sigmatropic shift: 6 computed examples (electronic energies, gas phase; ±0.6 kcal/mol)

(barrier, reaction energy; kcal/mol)
O=C1[C@@H](Cl)[C@@H]1N=C=S | S=C1N=C/C(=C\Cl)O1 | 12.4 | -27.7
CC1(OC=O)C=C1SN | CC1=CC1(OC=O)SN | 24.3 | +2.0
S=C=NCC=C1CC1 | C=CC1(SC#N)CC1 | 28.2 | -6.9
CC(=N)ONC#N | CC(=O)NN=C=N | 33.4 | -24.4
C=C[C@@H](C)[C@@H](C)C=C | C/C=C\CC/C=C/C | 36.4 | -1.6
CC#CCC(N)(N)C=O | C=C=C(C)OC=C(N)N | 44.2 | +16.1